Easiest reactions found, calculated (gas phase, electronic energies; reactants and products apart; closed-shell steps only; machine-learned potential)

**O=CO/C(CCl)=C1\NO1**
  O=CNC(=O)C(=O)CCl   Ea = 14.6 ± 2.2 kcal/mol, energy change -83.7 ± 0.6 kcal/mol
  O=COC1(CCl)NC1=O   Ea = 14.7 ± 2.2 kcal/mol, energy change -47.3 ± 0.6 kcal/mol  ([1,3] shift of a group)


**C[C@@H]1C[C@H]1C=O.C[C@H]1P[C@]1(O)P**
  C[C@@H]1C[C@H]1[C@@H](O)P1[C@H](C)[C@@]1(O)P   Ea = 44.0 ± 0.8 kcal/mol, energy change -12.1 ± 0.8 kcal/mol  (addition)


**C=CC(=C)CBr.FC1(Cl)CO1**
  C=C(CBr)[C@@H]1CC[C@@](F)(Cl)O1   Ea = 47.7 ± 0.8 kcal/mol, energy change -53.3 ± 0.8 kcal/mol
  C/C(=C\C[C@@H]1O[C@@]1(F)Cl)CBr   Ea = 51.5 ± 0.8 kcal/mol, energy change -27.2 ± 0.8 kcal/mol  (addition)
  C/C=C(/CBr)C[C@@H]1O[C@]1(F)Cl   Ea = 53.8 ± 0.8 kcal/mol, energy change -27.7 ± 0.8 kcal/mol  (addition)
  C/C(=C\C[C@@H]1O[C@]1(F)Cl)CBr   Ea = 54.6 ± 0.8 kcal/mol, energy change -27.5 ± 0.8 kcal/mol  (addition)


**O=C1CN[SiH2]N1**
  OC1=N[SiH2]NC1   Ea = 48.7 ± 0.4 kcal/mol, energy change +12.7 ± 0.4 kcal/mol  ([1,3] hydrogen shift)
  OC1=CN[SiH2]N1   Ea = 76.1 ± 0.5 kcal/mol, energy change +28.4 ± 0.4 kcal/mol  ([1,3] hydrogen shift)
  N=C1CN[SiH2]O1   Ea = 77.5 ± 0.5 kcal/mol, energy change +6.6 ± 0.4 kcal/mol  ([1,3] shift of a group)
  N=[SiH]NCC=O   Ea = 80.5 ± 0.4 kcal/mol, energy change +46.0 ± 0.4 kcal/mol
  N[SiH2]NC=C=O   Ea = 90.5 ± 0.5 kcal/mol, energy change +33.9 ± 0.4 kcal/mol
  CN[SiH2]N=C=O   Ea = 101.5 ± 0.4 kcal/mol, energy change -1.1 ± 0.4 kcal/mol


**C=C1CC1(O)Cl.C=CCPC=C**
  C=CC/P=C/CC[C@@H]1C[C@]1(O)Cl   Ea = 21.6 ± 0.8 kcal/mol, energy change -38.5 ± 0.8 kcal/mol  (addition)
  C=CP/C=C/C[C@@]1(C)C[C@@]1(O)Cl   Ea = 31.8 ± 0.8 kcal/mol, energy change -40.4 ± 0.8 kcal/mol  (addition)


**C=NC(O)/C(S)=C/O**
  O[C@@H]1CN[C@@H](O)C1=S   Ea = 42.9 ± 2.1 kcal/mol, energy change -10.5 ± 0.6 kcal/mol
  O[C@@H]1CN2[C@@H](O)[C@]12S   Ea = 49.2 ± 0.6 kcal/mol, energy change +20.2 ± 0.6 kcal/mol
  C=N/C=C(\S)C=O.O   Ea = 71.4 ± 0.6 kcal/mol, energy change +4.1 ± 0.6 kcal/mol  (loss of water)
  CN1[C@@H](O)[C@@]1(S)C=O   Ea = 76.1 ± 0.6 kcal/mol, energy change +9.8 ± 0.6 kcal/mol
  C=NC=O.O/C=C\S   Ea = 76.1 ± 0.6 kcal/mol, energy change +12.7 ± 0.6 kcal/mol


**C/C(S)=C\C(C)CN**
  C/C=C/C(C)S.C=N   Ea = 55.1 ± 0.6 kcal/mol, energy change +23.2 ± 0.6 kcal/mol
  CC(=S)CC(C)CN   Ea = 55.7 ± 0.6 kcal/mol, energy change -3.3 ± 0.6 kcal/mol  ([1,3] hydrogen shift)
  C[C@@H]1CN[C@H]1[C@@H](C)S   Ea = 74.6 ± 0.6 kcal/mol, energy change +6.5 ± 0.6 kcal/mol
  CC#CC(C)CN.S   Ea = 80.5 ± 0.6 kcal/mol, energy change +30.4 ± 0.6 kcal/mol  (loss of hydrogen sulfide)
  C=C=CC(C)CN.S   Ea = 85.5 ± 0.6 kcal/mol, energy change +35.0 ± 0.6 kcal/mol  (loss of hydrogen sulfide)


**CC1(Cl)C=C[SiH2]C1**
  CC1=C[SiH2]C=C1.Cl   Ea = 43.0 ± 0.5 kcal/mol, energy change +17.1 ± 0.5 kcal/mol  (loss of hydrogen chloride)
  C=C1C=C[SiH2]C1.Cl   Ea = 45.3 ± 0.5 kcal/mol, energy change +16.4 ± 0.5 kcal/mol  (loss of hydrogen chloride)
  CC1=CC=[SiH]C1.Cl   Ea = 46.3 ± 0.5 kcal/mol, energy change +37.2 ± 0.5 kcal/mol  (loss of hydrogen chloride)
  ClCC1C=C[SiH2]C1   Ea = 65.5 ± 0.6 kcal/mol, energy change +3.1 ± 0.5 kcal/mol